[1,3] hydrogen shift, calculated barrier and reaction energy (gas phase, electronic energies; closed-shell steps only; ±2 kJ/mol)

barrier, reaction energy in kJ/mol
OC(O)C1=NOCC1 → OC(O)=C1CCON1: 351, 52
CC[SiH2]C(C)C=S → CC[SiH2]/C(C)=C\S: 224, 7
CCC/C=C(\S)C(C)=O → C=C(O)/C(S)=C/CCC: 302, 60
CSC(ON)C(O)O → CS[C-](O[NH3+])C(O)O: 247, 240
CC[SiH2]CC(=N)OC → CC[SiH2]/C=C(\N)OC: 268, 38
C/N=C1/C[C@@H]2CC[C@@H]2C1 → CNC1=C[C@@H]2CC[C@@H]2C1: 287, -2
S=C1CC=NCO1 → SC1=CC=NCO1: 220, 16
C[C@H]1CCC=C(N)[C@]1(C)F → C[C@H]1CCCC(=N)[C@]1(C)F: 281, -9
NCC(/C=C/S)=N\S → NCC(=C=CS)NS: 291, 101
C=C(N)C(=O)C(=C)O → C=C(N)C(=O)C(C)=O: 270, -32
CC#CC1NC1=O → CC#CC1N=C1O: 294, 33
CNC(F)(O[SiH2]O)C(=N)O → CNC(F)(O[SiH2]O)C(N)=O: 153, -70
C[C@H](C=O)O[C@@](N)(O)C=O → C[C@H](C=O)O[C@@]([NH3+])([O-])C=O: 129, 37
C1CSN=C(C2CO2)O1 → C1CSN/C(=C2\CO2)O1: 304, 136
CCC[SiH2]NC(=O)CC → CCC[SiH2]/N=C(/O)CC: 199, 61